Calculated reaction energies (gas phase, electronic energies; reactants and products apart; closed-shell steps only)

**CNCC(=O)O**

| product | reaction energy (eV) |
|---|---|
| CN.O=C1CO1 | 2.14 ± 0.02 |
| C=C(O)O.C=N | 1.77 ± 0.02 |
| C=NC.O.[C-]#[O+] | 1.46 ± 0.02 |
| CNC.O=C=O | -0.15 ± 0.02 |
| CNC=C(O)O | 0.95 ± 0.02 |
| CN1CC1=O.O | 2.04 ± 0.02 |
| CNC=C=O.O | 1.83 ± 0.02 |
| O.O=C1CNC1 | 1.59 ± 0.02 |

---

**COCCOS(C)(=O)=O**

| product | reaction energy (eV) |
|---|---|
| C=COC.CS(=O)(=O)O | 0.50 ± 0.03 |
| C=S(=O)(O)OCCOC | 1.96 ± 0.03 |
| COCC1OS1(C)(=O)O | 2.82 ± 0.04 |

---

**C/C=C(N=N)/C(C)=N/S**

| product | reaction energy (eV) |
|---|---|
| CC=C=C(C)NS.N#N | -1.31 ± 0.03 |
| C/C(=N\S)C1=NNC1C | -0.02 ± 0.03 |
| C/C(=N\S)C1=NNCC1 | -1.06 ± 0.03 |

---

**CCC[C@H](C)[C@@H](C)S[SiH3]**

| product | reaction energy (eV) |
|---|---|
| C=CC(C)CCC.[SiH3]S | 0.94 ± 0.03 |
| CCCC(C)C(C)=S.[SiH4] | 1.66 ± 0.03 |
| C.C=C[C@H](C)[C@@H](C)S[SiH3] | 0.89 ± 0.03 |
| C=CCCC.CCS[SiH3] | 1.08 ± 0.03 |

---

**C=C/C=C\B(O)O**

| product | reaction energy (eV) |
|---|---|
| OB(O)C1C=CC1 | 0.45 ± 0.02 |
| OB1CC=CC1O | 1.35 ± 0.02 |
| CC1C=CB(O)O1 | -0.49 ± 0.02 |
| C=CC=C.O=BO | 1.09 ± 0.02 |
| C=CCC1OB1O | 1.50 ± 0.02 |

---

**C=P.CS(=O)(=O)OCC1CC1**

| product | reaction energy (eV) |
|---|---|
| C=S(=O)(OCC1CC1)OPC | 0.56 ± 0.04 |
| C=S(=O)(OCP)OCC1CC1 | 1.51 ± 0.03 |
| C=PO[SH](C)(=O)OCC1CC1 | 1.33 ± 0.03 |
| CS(=O)(O)(C=P)OCC1CC1 | 2.33 ± 0.03 |

---

**CC(F)/C=C\N=O**

| product | reaction energy (eV) |
|---|---|
| C/C(F)=C\C=N/O | -0.83 ± 0.02 |
| C[C@H](F)[C@@H]1C=NO1 | -0.07 ± 0.02 |
| CC(F)C=C=NO | 0.06 ± 0.02 |
| CC=C=CN=O.F | 1.06 ± 0.02 |

---

**CS(=O)(=O)OC[SiH3].O=[N+]([O-])O**

| product | reaction energy (eV) |
|---|---|
| CS(=O)(=O)OCO[SiH3].O=NO | -2.29 ± 0.03 |
| CS(=O)(=O)OC[SiH2][N+](=O)[O-].O | -1.98 ± 0.04 |

---

**C=CNC(C)=C(N)N**

| product | reaction energy (eV) |
|---|---|
| C[C@H]1N[C@@]1(C)C(=N)N | -0.19 ± 0.02 |
| C=CN/C(C)=C(/[NH-])[NH3+] | 1.78 ± 0.02 |
| C=CNC(C)C(=N)N | -0.32 ± 0.02 |

---

**CC(N)C(C)(F)F**

| product | reaction energy (eV) |
|---|---|
| C=C(F)C(C)N.F | 1.09 ± 0.02 |
| C/C(N)=C(/C)F.F | 0.95 ± 0.02 |
| C/C(N)=C(\C)F.F | 0.85 ± 0.02 |
| C=CC(C)(F)F.N | 0.88 ± 0.02 |
| C.CC(F)(F)C=N | 0.91 ± 0.02 |

---

**COc1ccc(/C=C/B(O)O)cc1**

| product | reaction energy (eV) |
|---|---|
| C=O.OB(O)/C=C/c1ccccc1 | 0.58 ± 0.04 |

---

**CS(=O)(=O)OCOc1ccccc1**

| product | reaction energy (eV) |
|---|---|
| C=S(=O)(O)OCOc1ccccc1 | 2.09 ± 0.04 |
| C[SH](=O)=O.O=COc1ccccc1 | 0.69 ± 0.04 |